[R]CC(=O)O with methylamine (addition): computed barriers against R (electronic energies, gas phase; relative to separate molecules; lowest routes found; ±3 kJ/mol)

R = 2-oxopropyl: CC(=O)CCC(=O)O.CN → CNC(O)(O)CCC(C)=O

R,barrier / kJ/mol,reaction energy / kJ/mol
methylsulfonyl,105,-20
acetamido,128,-11
methoxy,132,-9
trifluoromethyl,133,-8
2-furyl,135,-6
2-oxopropyl,135,5
ethynyl,141,-11
aminomethyl,147,10
propargyl,155,5
isopropyl,157,14